Easiest reactions found, calculated (electronic energies, gas phase; reactants and products apart; closed-shell steps only)

reaction, barrier, reaction energy (eV)
CCCCCNC -> C=CCCC.CN | 3.12 ± 0.02 | 0.78 ± 0.02
C=C=CC(N)(CC)C(C)C -> C=C.C=C/C=C(\N)C(C)C | 2.49 ± 0.03 | 0.29 ± 0.03
C=C=CC(N)(CC)C(C)C -> C=C[C@H]1N[C@@]1(CC)C(C)C | 2.59 ± 0.09 | -0.09 ± 0.03
C=C=CC(N)(CC)C(C)C -> C=C=CC([NH3+])(CC)[C-](C)C | 3.27 ± 0.03 | 3.19 ± 0.03
SC1=CCSS1.SNC1=CC2=NC=NN12 -> S=C1SSC[C@H]1[C@]1(NS)CC2=NC=NN21 | 0.55 ± 0.05 | -2.32 ± 0.05
C/C(O)=C1\NCCCO1 -> CC(O)=C=NCCCO | 3.20 ± 0.03 | 1.03 ± 0.03
C/C(O)=C1\NCCCO1 -> C.O=C=C1NCCCO1 | 4.49 ± 0.03 | 1.43 ± 0.03
C/C(O)=C1\NCCCO1 -> C=N/C(OCC)=C(\C)O | 4.81 ± 0.03 | 0.68 ± 0.03
CNC(=O)C1(S)CO1 -> C/N=C(\O)C(=S)CO | 1.68 ± 0.02 | -0.18 ± 0.03
CNC(=O)C1(S)CO1 -> CNC(=O)C(=S)CO | 1.73 ± 0.03 | -0.65 ± 0.02
CNC(=O)C1(S)CO1 -> CNC(=O)C(S)C=O | 1.84 ± 0.03 | -0.84 ± 0.02
CNC(=O)C1(S)CO1 -> CNC(=O)C(=O)CS | 2.04 ± 0.03 | -1.10 ± 0.02
C[SiH2]CBr.N#C/C=N/O -> C[SiH](CBr)/N=C/C=N/O | 2.11 ± 0.03 | -1.31 ± 0.03
C[SiH2]CBr.N#C/C=N/O -> C[SiH](CBr)/N=C\C#N.O | 2.16 ± 0.03 | -2.29 ± 0.03
C[SiH2]CBr.N#C/C=N/O -> C[SiH](CBr)N(O)C=C=N | 2.34 ± 0.03 | -0.17 ± 0.03
C1=C2CSC1CO2 -> C1=CC2(CS2)OC1 | 0.43 ± 0.02 | -2.37 ± 0.02
C1=C2CSC1CO2 -> O=C1CS[C@H]2C[C@@H]12 | 1.14 ± 0.09 | -2.89 ± 0.02
CC1=C[C@H]2C[C@@H](C1)N=CO2 -> C[C@@]12C=CC[C@@H](C1)N2C=O | 2.07 ± 0.03 | 0.59 ± 0.03
CC1=C[C@H]2C[C@@H](C1)N=CO2 -> C=C/C=C(/C)C/C=N\C=O | 2.29 ± 0.03 | 1.17 ± 0.03
CC1=C[C@H]2C[C@@H](C1)N=CO2 -> C=C(C)[C@H]1[C@H]2CC=N[C@@H]1O2 | 3.00 ± 0.03 | 1.57 ± 0.03
C=CC(=S)C(=C)C(C)(C)Br -> C=CC1=C(C(C)(C)Br)CS1 | 1.27 ± 0.03 | -0.24 ± 0.03
C=CC(=S)C(=C)C(C)(C)Br -> Br.C=CC(=S)C(=C)C(=C)C | 1.78 ± 0.03 | 0.71 ± 0.03
C=CC(=S)C(=C)C(C)(C)Br -> C=C=C(S)C(=C)C(C)(C)Br | 2.61 ± 0.03 | 0.67 ± 0.03
C=CC(=S)C(=C)C(C)(C)Br -> C#C.CC(=C=S)C(C)(C)Br | 3.21 ± 0.03 | 1.70 ± 0.03
CC1=C(S)C(=S)C1 -> C[C@]12C[C@@]1(S)C2=S | 0.98 ± 0.02 | 0.82 ± 0.02
CC1=C(S)C(=S)C1 -> C=C(C)C(S)=C=S | 1.38 ± 0.02 | 0.20 ± 0.02
CC1=C(S)C(=S)C1 -> CC1CC(=S)C1=S | 2.53 ± 0.02 | 0.19 ± 0.02
CC1=C(S)C(=S)C1 -> C=C1CC(S)=C1S | 2.65 ± 0.02 | 0.43 ± 0.02
CC1=C(S)C(=S)C1 -> CC12CC(S)=C1S2 | 2.74 ± 0.02 | 2.49 ± 0.02
CC1=C(S)C(=S)C1 -> CC1=C(S)C(S)=C1 | 3.55 ± 0.02 | 1.82 ± 0.02
C=C1N=C(O)[Si@H]2N[C@@H]12 -> C=C1NC(=O)[Si@H]2N[C@@H]12 | 1.57 ± 0.03 | -0.45 ± 0.02
C=C1N=C(O)[Si@H]2N[C@@H]12 -> C=C(/N=C/O)C1[NH+]=[Si-]1 | 2.78 ± 0.02 | 0.36 ± 0.02
C=C1N=C(O)[Si@H]2N[C@@H]12 -> C=C(N=C=O)C1N[SiH2]1 | 3.16 ± 0.02 | -0.05 ± 0.02
O=C=C[C@]1(F)C[C@H](Cl)CO1 -> F.O=C=CC1=CC(Cl)CO1 | 1.73 ± 0.03 | 0.53 ± 0.03
O=C=C[C@]1(F)C[C@H](Cl)CO1 -> O=C/C=C(/F)CC(Cl)C=O | 2.41 ± 0.03 | 0.32 ± 0.03
O=C=C[C@]1(F)C[C@H](Cl)CO1 -> Cl.O=C=CC1(F)CC=CO1 | 2.73 ± 0.03 | 0.69 ± 0.03
O=C=C[C@]1(F)C[C@H](Cl)CO1 -> C#CO.FC1=CC(Cl)CO1 | 3.33 ± 0.03 | 2.64 ± 0.03
O=C=C[C@]1(F)C[C@H](Cl)CO1 -> O=C=C/C(F)=C/C(Cl)CO | 3.58 ± 0.03 | 0.67 ± 0.03
O=C=C[C@]1(F)C[C@H](Cl)CO1 -> C=O.O=C1C=C(F)CC1Cl | 3.72 ± 0.03 | 0.60 ± 0.03
O=C=C[C@]1(F)C[C@H](Cl)CO1 -> O=C1C[C@@]2(F)OC[C@@H](Cl)[C@@H]12 | 3.79 ± 0.03 | 0.07 ± 0.03